Isomers by computed energy, eV (electronic energies, gas phase; best shapes found)

isomer,energy
CC1=CCOC1C,0.00
CC1=CCOCC1,0.02 ± 0.01
C=CC(C)CC=O,0.17 ± 0.01
C=C/C(C)=C\CO,0.50 ± 0.01

isomer,energy
CC1=NSC(C)(C=C=S)S1,0.00
CC1=CC(=S)SC(C)=NS1,0.05 ± 0.03
C=C(C=C=S)S/N=C(\C)S,0.93 ± 0.03
CC(=S)N1SC1(C)C=C=S,1.18 ± 0.03

isomer,energy
S=C1NCCC=C1S,0.00
S=C1CCCNC1=S,0.24 ± 0.02
SC1=CCCN=C1S,0.56 ± 0.02
SC1=C(S)NCC=C1,0.72 ± 0.02
[S-]C1=C(S)CCC=[NH+]1,1.08 ± 0.02
[S-]C1=CCC[NH+]=C1S,1.21 ± 0.02
[S-]C1=C(S)C=CC[NH2+]1,1.23 ± 0.03
C=NC(=S)/C(S)=C\C,1.42 ± 0.02
S=C1[C@@H]2CCN[C@]12S,1.84 ± 0.02

isomer,energy
C1=C[C@@H]2CC=N[C@@H]2C1,0.00
N=CCC1C=CC=C1,0.67 ± 0.02
C=CNC1=CC=CC1,0.73 ± 0.02
C=CNC1C=CC=C1,1.04 ± 0.02
C1=C[C@@H]2C[C@H]3N[C@@H]2[C@@H]13,1.24 ± 0.02
C=CN1[C@@H]2C=CC[C@@H]21,1.64 ± 0.02

isomer,energy
CSC[C@@H]1NC(=O)N(C)[C@@H]1C,0.00
C=NC(=O)NC(CC)CSC,0.76 ± 0.03
CSC[C@@H]1N=C(O)N(C)[C@@H]1C,0.77 ± 0.03
C/N=C(\C)C(CSC)NC=O,0.94 ± 0.03
CN[C@H](C)[C@H](CSC)N=C=O,1.05 ± 0.03

isomer,energy
C=C1C=C(Cl)C(C)=CN1C,0.00
CC1=C=C(Cl)C(C)=CN1C,1.35 ± 0.03
CC#C/C(Cl)=C(C)\C=N\C,1.61 ± 0.03